Addition, calculated barrier and reaction energy (electronic energies, gas phase; relative to separate molecules; closed-shell steps only; ±4 kJ/mol)

barrier, reaction energy in kJ/mol
- C#CC1CP1.C/C(S)=C/O → C=C([C@H](O)C(C)=S)[C@H]1CP1: 77, -156
- C=CN1C=C1C.CC1C=C1O → CC1=CN1[C@H](C)[C@H]1C(=O)[C@H]1C: 103, -206
- C/C(S)=C\CBr.ONC1=CCN1 → C[C@H](S)[C@H](CBr)[C@H]1CN=C1NO: 105, -149
- CC(C)=C(S)Cl.CC(F)C(F)=S → CC(C)=C(Cl)S[C@](F)(S)[C@H](C)F: 114, -66
- C/C(Cl)=C(\C)Cl.C=C1PC1=N → C=C(Cl)[C@@](C)(Cl)[C@@]1(N)PC1=C: 124, -102
- C1=CCCNN=1.O=C(F)C1NO1 → O[C@](F)(C1=NNCC=C1)[C@@H]1NO1: 141, -247
- C#CC1CP1.C/C(S)=C/O → C=C(S)[C@H](O)C(=C)[C@@H]1CP1: 146, -126
- CC/C(F)=C\Cl.S=C1C=CCO1 → CC[C@H](F)[C@H](Cl)[C@@H]1C=COC1=S: 162, -95
- C/C=N\C(C)=O.CC1(N)CN1S → C/C(O)=N/[C@H](C)C[C@]1(N)CN1S: 193, -65
- CO/C(Cl)=C/N.NC1=CC1(O)O → CO[C@](Cl)([CH-][NH3+])[C@@H]1C(=N)C1(O)O: 195, 108
- C/N=C/CON.O=C1C2C(=O)N12 → C=N[C@H](CON)O[C@H]1[C@H]2C(=O)N12: 198, -23
- C=C1NN1CC.NC1=NCC1Cl → CCN1N[C@]1(C)[C@@]1(N)N=C[C@H]1Cl: 205, -104
- C#C/C(O)=C\C.CCO[SiH2]O → CCO[SiH2]OC=C=C(O)CC: 222, -51
- C#C/C(Br)=C/O.C=C(O)B(C)O → C=C(O)B(C)OC(=C)/C(Br)=C/O: 234, -114
- C=C(C)OBC.C[C@H](N)[C@H]1OP1 → CBOC(C)(C)N[C@@H](C)[C@H]1OP1: 264, -83